Computed reactions, easiest found (gas phase, no zero-point energy; products apart; from a machine-learned potential)

reaction, barrier, reaction energy (kcal/mol)
CC1=N[C@@]2(C)C=C[C@@H]1N2 -> CC#N.Cc1ccc[nH]1 | 15.0 ± 0.6 | -21.9 ± 0.6
CC1=N[C@@]2(C)C=C[C@@H]1N2 -> C=C1[C@@H]2C[C@@H]3N1[C@]3(C)N2 | 57.1 ± 0.6 | 3.3 ± 0.6
CC1=N[C@@]2(C)C=C[C@@H]1N2 -> C=C1N=C(C)C=CC1N | 75.7 ± 0.6 | -8.0 ± 0.6
CC1=N[C@@]2(C)C=C[C@@H]1N2 -> CC1=N[C@@]2(C)C[C@H]3[C@@H]1N32 | 77.6 ± 2.1 | 8.3 ± 0.6